Computed reactions, easiest found (gas phase, electronic energies; relative to separate molecules; products apart, ions in contact; closed-shell steps only)

reactant: N#CCC(=O)CON
product: N#CC/C(O)=C/ON
reaction energy: 24 ± 2 kJ/mol
barrier: 208 ± 2 kJ/mol

reactant: N#CCC(=O)CON
product: N#C/C=C(/O)CON
reaction energy: 18 ± 2 kJ/mol
barrier: 267 ± 2 kJ/mol

reactant: N#CCC(=O)CON
product: N#CC/C(O)=C\ON
reaction energy: 46 ± 2 kJ/mol
barrier: 304 ± 2 kJ/mol

reactant: N#CCC(=O)CON
product: C=C=N.NOC=C=O
reaction energy: 259 ± 2 kJ/mol
barrier: 344 ± 2 kJ/mol

reactant: N#CCC(=O)CON
product: N=C=CC(=O)CON
reaction energy: 84 ± 2 kJ/mol
barrier: 364 ± 2 kJ/mol

reactant: CC1=C(O)CCO/C1=C\F
product: CC1=C(CF)OCC=C1O
reaction energy: 1 ± 3 kJ/mol
barrier: 285 ± 3 kJ/mol

reactant: CC1=C(O)CCO/C1=C\F
product: C=C/C(O)=C(/C)C(=O)CF
reaction energy: 5 ± 3 kJ/mol
barrier: 285 ± 9 kJ/mol

reactant: CC1=C(O)CCO/C1=C\F
product: C=C/C(O)=C(C)\C(O)=C\F
reaction energy: 40 ± 3 kJ/mol
barrier: 314 ± 3 kJ/mol

reactant: CC1=C(O)CCO/C1=C\F
product: CCO/C(=C\F)C(C)=C=O
reaction energy: 75 ± 3 kJ/mol
barrier: 379 ± 3 kJ/mol

reactant: CSSCP(C)C
product: C=S.CSP(C)C
reaction energy: 92 ± 2 kJ/mol
barrier: 253 ± 2 kJ/mol

reactant: CSSCP(C)C
product: CP(C)C=S.CS
reaction energy: 112 ± 2 kJ/mol
barrier: 277 ± 2 kJ/mol

reactant: CSSCP(C)C
product: C=S.CP(C)CS
reaction energy: 136 ± 2 kJ/mol
barrier: 298 ± 2 kJ/mol

reactant: CSSCP(C)C
product: CSCSP(C)C
reaction energy: -16 ± 2 kJ/mol
barrier: 300 ± 2 kJ/mol

reactant: CSSCP(C)C
product: CCP(C)SSC
reaction energy: -49 ± 2 kJ/mol
barrier: 318 ± 2 kJ/mol

reactant: C=NC(=C)OO.O=CSC1=NC1
product: O=CSC12CC(OO)=NCN1C2
reaction energy: -261 ± 4 kJ/mol
barrier: 78 ± 4 kJ/mol

reactant: C=NC(=C)OO.O=CSC1=NC1
product: C/C(=N\CC1N=C1SC=O)OO
reaction energy: -175 ± 4 kJ/mol
barrier: 169 ± 4 kJ/mol

reactant: C=NC(=C)OO.O=CSC1=NC1
product: C=C(OO)N1CCC(SC=O)=N1
reaction energy: -191 ± 4 kJ/mol
barrier: 175 ± 9 kJ/mol

reactant: CCNC(F)C(C)=S
product: CC/N=C/C(C)=S.F
reaction energy: 31 ± 2 kJ/mol
barrier: 160 ± 3 kJ/mol

reactant: CCNC(F)C(C)=S
product: CC/N=C\C(C)=S.F
reaction energy: 66 ± 2 kJ/mol
barrier: 186 ± 2 kJ/mol

reactant: CCNC(F)C(C)=S
product: C/C(S)=C/F.CC=N
reaction energy: 90 ± 2 kJ/mol
barrier: 214 ± 2 kJ/mol

reactant: CCNC(F)C(C)=S
product: C=C(S)C(F)NCC
reaction energy: 10 ± 2 kJ/mol
barrier: 261 ± 2 kJ/mol

reactant: CCNC(F)C(C)=S
product: CC/N=C\F.CC=S
reaction energy: 84 ± 2 kJ/mol
barrier: 290 ± 9 kJ/mol

reactant: COC[C@]1(C)CS[C@H]1C
product: C=CC(C)(CS)COC
reaction energy: 25 ± 3 kJ/mol
barrier: 240 ± 9 kJ/mol

reactant: COC[C@]1(C)CS[C@H]1C
product: C=C(C)COC.CC=S
reaction energy: 112 ± 3 kJ/mol
barrier: 268 ± 9 kJ/mol

reactant: COC[C@]1(C)CS[C@H]1C
product: CO[C@]1(C)CS[C@@H](C)C1
reaction energy: -61 ± 3 kJ/mol
barrier: 382 ± 3 kJ/mol

reactant: COC[C@]1(C)CS[C@H]1C
product: CCSC/C(C)=C\OC
reaction energy: 9 ± 3 kJ/mol
barrier: 419 ± 3 kJ/mol

reactant: COC[C@]1(C)CS[C@H]1C
product: C=C(COC)C(C)SC
reaction energy: 27 ± 3 kJ/mol
barrier: 431 ± 3 kJ/mol

reactant: CN(C)CSSC[N+](=O)[O-]
product: CN(C)CS(=O)SCN=O
reaction energy: 48 ± 3 kJ/mol
barrier: 252 ± 3 kJ/mol

reactant: CN(C)CSSC[N+](=O)[O-]
product: CN(C)CSSCON=O
reaction energy: 10 ± 3 kJ/mol
barrier: 271 ± 3 kJ/mol

reactant: CN(C)CSSC[N+](=O)[O-]
product: C[N+](C)([O-])CSSCN=O
reaction energy: 172 ± 3 kJ/mol
barrier: 313 ± 3 kJ/mol

reactant: CC(N)(Cl)OCNC=C=CN
product: CC(=[NH2+])OCNC=C=CN.[Cl-]
reaction energy: -14 ± 3 kJ/mol
barrier: 58 ± 3 kJ/mol

reactant: CC(N)(Cl)OCNC=C=CN
product: CC(N)(Cl)OCN/C=C/C=N
reaction energy: -90 ± 3 kJ/mol
barrier: 193 ± 3 kJ/mol

reactant: CC(N)(Cl)OCNC=C=CN
product: CC(N)(Cl)OC[NH2+]C=C=C[NH-]
reaction energy: 176 ± 3 kJ/mol
barrier: 213 ± 3 kJ/mol

reactant: CC(N)(Cl)OCNC=C=CN
product: CC(=N)Cl.NC=C=CNCO
reaction energy: 62 ± 3 kJ/mol
barrier: 257 ± 3 kJ/mol

reactant: CC(C)CSSCS(C)=O
product: CC(C)CSS[CH-][S+](C)O
reaction energy: 91 ± 3 kJ/mol
barrier: 189 ± 3 kJ/mol

reactant: CC(C)CSSCS(C)=O
product: [CH2-][S+](O)CSSCC(C)C
reaction energy: 118 ± 3 kJ/mol
barrier: 212 ± 3 kJ/mol

reactant: CC(C)CSSCS(C)=O
product: CC(C)CS.CS(=O)C=S
reaction energy: 130 ± 3 kJ/mol
barrier: 269 ± 3 kJ/mol

reactant: COCSSCC1CCC1
product: C=C.C=CCSSCOC
reaction energy: 96 ± 3 kJ/mol
barrier: 293 ± 9 kJ/mol

reactant: CCN(O)C(O)=C=CO
product: CCN(O)C(=O)/C=C\O
reaction energy: -205 ± 3 kJ/mol
barrier: 123 ± 3 kJ/mol

reactant: CCN(O)C(O)=C=CO
product: CC[NH+](O)C([O-])=C=CO
reaction energy: 29 ± 3 kJ/mol
barrier: 152 ± 3 kJ/mol

reactant: CCN(O)C(O)=C=CO
product: CCN(O)/C(O)=C\C=O
reaction energy: -147 ± 3 kJ/mol
barrier: 175 ± 3 kJ/mol

reactant: CCN(O)C(O)=C=CO
product: CCN(O)C#CC=O.O
reaction energy: 56 ± 3 kJ/mol
barrier: 186 ± 3 kJ/mol

reactant: N/C=C(/O)F.O=c1cc[nH]o1
product: N[C@H](C(=O)F)[C@]1(O)C=CNO1
reaction energy: -76 ± 3 kJ/mol
barrier: 71 ± 3 kJ/mol

reactant: N/C=C(/O)F.O=c1cc[nH]o1
product: N[C@H](C(=O)F)[C@@H]1CNOC1=O
reaction energy: -164 ± 3 kJ/mol
barrier: 90 ± 3 kJ/mol

reactant: N/C=C(/O)F.O=c1cc[nH]o1
product: N/C=C(\F)OC(=O)/C=C\NO
reaction energy: -17 ± 3 kJ/mol
barrier: 108 ± 3 kJ/mol

reactant: N/C=C(/O)F.O=c1cc[nH]o1
product: N=C[C@](O)(F)[C@]1(O)C=CNO1
reaction energy: -26 ± 3 kJ/mol
barrier: 168 ± 3 kJ/mol

reactant: N/C=C(/O)F.O=c1cc[nH]o1
product: O/C(F)=C/NC1(O)C=CNO1
reaction energy: 26 ± 3 kJ/mol
barrier: 182 ± 3 kJ/mol